Calculated reaction path (gas phase, no zero-point energy; ±0.03 eV)

CC/C=N/OC(C)(Cl)CCl → C=C(CCl)O/N=C/CC.Cl (loss of hydrogen chloride)

Reactant (Å):
C -1.15 0.48 -2.89
C 0.37 0.59 -2.84
C 0.95 0.42 -1.48
N 0.20 0.24 -0.48
O 0.99 0.08 0.69
C 0.19 0.01 1.82
C 1.13 -0.31 2.96
Cl -0.58 1.63 2.15
C -0.99 -0.94 1.69
Cl -0.45 -2.60 1.32
H -1.47 -0.50 -2.55
H -1.61 1.23 -2.25
H -1.50 0.63 -3.91
H 0.69 1.57 -3.22
H 0.83 -0.15 -3.50
H 2.03 0.45 -1.35
H 1.55 -1.30 2.81
H 0.59 -0.28 3.90
H 1.93 0.42 2.99
H -1.64 -0.62 0.89
H -1.53 -0.97 2.63

Transition state (Å), 1.84 eV above it:
C -1.08 0.44 -2.91
C 0.35 0.92 -2.74
C 0.95 0.62 -1.41
N 0.30 -0.08 -0.57
O 1.12 -0.20 0.62
C 0.49 -0.65 1.65
C 1.13 -0.51 2.90
Cl -0.73 1.83 2.67
C -0.91 -1.17 1.56
Cl -0.75 -2.86 0.99
H -1.16 -0.64 -2.78
H -1.74 0.91 -2.17
H -1.44 0.70 -3.90
H 0.42 2.00 -2.88
H 1.00 0.48 -3.49
H 1.93 1.01 -1.15
H 0.80 -1.20 3.66
H 0.50 0.53 3.09
H 2.18 -0.28 2.87
H -1.50 -0.61 0.85
H -1.36 -1.17 2.54

Product (Å), at +0.85 eV:
C -1.12 0.52 -2.72
C 0.37 0.80 -2.73
C 1.06 0.48 -1.44
N 0.39 0.01 -0.46
O 1.25 -0.22 0.63
C 0.58 -0.72 1.71
C 1.14 -0.58 2.92
Cl -1.03 2.35 2.54
C -0.71 -1.43 1.49
Cl -0.47 -2.91 0.52
H -1.32 -0.52 -2.48
H -1.63 1.13 -1.97
H -1.55 0.75 -3.69
H 0.57 1.85 -2.96
H 0.86 0.22 -3.51
H 2.13 0.64 -1.34
H 0.69 -1.05 3.78
H -0.24 1.34 2.67
H 2.07 -0.04 3.04
H -1.42 -0.81 0.95
H -1.12 -1.74 2.45

Bond lengths, start to saddle to product (Å; atoms in order): C6–Cl8 1.82, 2.94, 3.57; C7–H18 1.09, 1.22, 2.38; Cl8–H18 2.85, 1.84, 1.29


CC1=C=C(F)CCC1(C)O[SiH3] → C/C(C#CF)=C(/C)O[SiH3].C=C (retro-[4+2] cycloaddition)

Reactant (Å):
C 0.13 -2.06 -1.58
C 0.10 -0.59 -1.33
C 0.63 0.35 -2.12
C 1.28 1.42 -1.70
F 1.35 2.58 -2.39
C 1.78 1.51 -0.29
C 1.08 0.45 0.60
C -0.28 -0.05 0.04
C -1.34 1.04 0.01
O -0.71 -1.14 0.85
Si -1.43 -1.09 2.32
H -0.88 -2.47 -1.54
H 0.57 -2.28 -2.54
H 0.69 -2.57 -0.79
H 2.87 1.42 -0.22
H 1.53 2.51 0.05
H 1.71 -0.43 0.71
H 0.92 0.86 1.59
H -2.29 0.62 -0.34
H -1.49 1.45 1.01
H -1.05 1.85 -0.66
H -1.44 -2.48 2.79
H -0.68 -0.23 3.26
H -2.82 -0.58 2.24

Transition state (Å), 2.39 eV above it:
C 0.49 -1.96 -1.48
C -0.02 -0.56 -1.26
C 0.44 0.49 -2.05
C 1.23 1.46 -1.88
F 1.68 2.54 -2.47
C 2.08 1.52 -0.05
C 1.46 0.71 0.88
C -0.80 -0.27 -0.17
C -1.57 0.99 0.04
O -1.13 -1.33 0.63
Si -1.78 -1.28 2.15
H -0.31 -2.68 -1.46
H 1.01 -2.02 -2.43
H 1.20 -2.23 -0.69
H 3.03 1.21 -0.46
H 1.93 2.59 0.02
H 1.78 -0.30 1.05
H 0.72 1.11 1.56
H -2.62 0.83 -0.20
H -1.52 1.32 1.08
H -1.18 1.78 -0.59
H -1.79 -2.67 2.60
H -0.95 -0.44 3.04
H -3.15 -0.73 2.13

Product (Å), at +1.43 eV:
C 1.07 -1.74 -1.41
C 0.32 -0.45 -1.35
C 0.78 0.60 -2.20
C 1.26 1.43 -2.94
F 1.74 2.32 -3.73
C 1.67 1.53 1.44
C 1.47 0.38 2.09
C -0.74 -0.24 -0.54
C -1.51 1.02 -0.43
O -1.14 -1.28 0.26
Si -2.19 -1.26 1.53
H 0.65 -2.47 -0.72
H 1.05 -2.16 -2.42
H 2.12 -1.59 -1.15
H 1.59 1.59 0.36
H 1.94 2.43 1.96
H 1.20 -0.52 1.56
H 1.56 0.32 3.16
H -2.56 0.85 -0.66
H -1.44 1.41 0.59
H -1.12 1.77 -1.11
H -2.21 -2.65 2.00
H -1.72 -0.36 2.60
H -3.54 -0.85 1.11

Bond lengths, start to saddle to product (Å; atoms in order): C4–C6 1.50, 2.01, 4.40; C7–C8 1.56, 2.68, 3.48


CP1CSC1=O → CP1CS1.[C-]#[O+] (loss of carbon monoxide)

Reactant (Å):
C -0.51 -0.38 1.44
P 0.80 -0.64 0.18
C 0.93 1.04 -0.62
S 0.01 0.61 -2.13
C -0.29 -0.95 -1.29
O -0.99 -1.87 -1.63
H -1.31 0.27 1.07
H -0.93 -1.35 1.69
H -0.07 0.05 2.34
H 1.95 1.33 -0.84
H 0.43 1.82 -0.05

Transition state (Å), 2.03 eV above it:
C -0.37 -0.32 1.41
P 0.68 -0.52 -0.07
C 0.94 1.18 -0.58
S 0.29 0.54 -2.18
C -0.78 -1.44 -1.01
O -1.31 -2.10 -1.78
H -1.22 0.35 1.24
H -0.74 -1.29 1.74
H 0.26 0.12 2.19
H 1.97 1.49 -0.68
H 0.31 1.93 -0.11

Product (Å), at +0.11 eV:
C -0.36 -0.05 1.34
P 1.02 -0.30 0.14
C 1.27 1.42 -0.43
S 0.24 0.52 -1.63
C -1.49 -2.59 -1.12
O -1.78 -2.88 -2.17
H -0.94 0.84 1.10
H -1.01 -0.93 1.30
H 0.06 0.02 2.34
H 2.25 1.68 -0.80
H 0.76 2.20 0.11

Changing bonds at start, saddle and product (Å; atoms numbered as listed): P2–C5 1.87, 1.96, 3.63; S4–C5 1.80, 2.54, 3.59; P2–S4 2.74, 2.39, 2.10